Calculated reactions (gas phase, no zero-point energy; relative to separate molecules; closed-shell steps only; from a machine-learned potential)

C=C([SiH2]O)C(C)C
- C=CC(C)C.O=[SiH2]: activation energy 270 ± 2 kJ/mol
- CC(C)C1(C)O[SiH2]1: activation energy 283 ± 2 kJ/mol
- C/C(=[SiH]/O)C(C)C: activation energy 287 ± 2 kJ/mol
- CC(C)[C@H]1C[Si@@H]1O: activation energy 318 ± 9 kJ/mol
- C=CC.C=C[SiH2]O: activation energy 331 ± 2 kJ/mol
- C=C(/C=C\C)[SiH2]O.[H][H]: activation energy 507 ± 2 kJ/mol

C=C(ON)OP.N=CC(Cl)CS
- NOC(=O)C[C@H](NP)[C@@H](Cl)CS: activation energy 112 ± 4 kJ/mol
- CC(N/C=C(/Cl)CS)(ON)OP: activation energy 158 ± 4 kJ/mol

CC(F)SC=O
- C=CF.OC=S: activation energy 225 ± 2 kJ/mol
- CC=S.O=CF: activation energy 229 ± 2 kJ/mol
- CC(F)OC=S: activation energy 241 ± 2 kJ/mol
- C=CSC=O.F: activation energy 256 ± 2 kJ/mol
- CC(F)=S.[C-]#[O+].[H][H]: activation energy 275 ± 2 kJ/mol
- C=CF.O=CS: activation energy 289 ± 2 kJ/mol

C=CC=C=NN.NC(N)C(=O)S
- N/N=C1\C=CCC(S)(C(N)N)O1: activation energy 129 ± 4 kJ/mol
- C=C/C=C/N(N)C(N)(N)C(=O)S: activation energy 131 ± 4 kJ/mol
- NN=C=CCCOC(=S)C(N)N: activation energy 172 ± 4 kJ/mol